Reactions found by calculation (gas phase, no zero-point energy; products apart)

CC[C@@H:1]1C=C(C)[C@@H:2]1C(N)=O>>CC/[CH:1]=C/C(C)=[CH:2]\C(N)=O
broken C1-C2
ΔE = -9.9 ± 0.7 kcal/mol, barrier 32.5 ± 0.7 kcal/mol

CC[C@@H]1[CH:1]=C(C)[C@@H:2]1[C:3](=O)[NH2:4]>>CCC1[CH2:1]C(C)=[CH:2]1.O=[C:3]=[NH:4]
broken C2-C3, N4-H5; formed C1-H5
ΔE = +17.6 ± 0.7 kcal/mol, barrier 59.9 ± 0.7 kcal/mol

CC[C@H]1[C@@H](C(=O)[NH2:3])[C:2](C)=[CH:1]1>>CC[C@H]1[C@H]2C(=O)[NH:3][C@@H:1]1[C@H:2]2C
broken N3-H4; formed C1-N3, C2-H4
ΔE = +2.6 ± 0.7 kcal/mol, barrier 80.6 ± 0.7 kcal/mol

CC[C@H]1[C@@H]([C:3](N)=[O:4])C([CH3:2])=[CH:1]1>>CC[C@H]1[C@@H]2C(=[CH2:2])[C@H:1]1[O:4][C@@H:3]2N
broken C2-H5; formed C1-O4, C3-H5
ΔE = +33.1 ± 0.7 kcal/mol, barrier 99.7 ± 0.7 kcal/mol

CC1(C)C(=C=O)[CH:1]2N=C[P:2]12>>CC1(C)C(=C=O)[CH:1]=NC=[P:2]1
broken C1-P2
ΔE = -23.8 ± 0.7 kcal/mol, barrier 25.0 ± 2.1 kcal/mol

C[C:1]1(C)C(=[C:2]=O)C2[N:3]=C[P:4]21>>C[C:1](C)=C1C2[N:3](C=[P:4]2)[C:2]1=O
broken C1-P4; formed C2-N3
ΔE = -7.5 ± 0.7 kcal/mol, barrier 28.5 ± 0.7 kcal/mol

C[C:1]1(C)[C:2](=C=O)[CH:3]2N=C[P:4]12>>C1=[P:4][CH:3]=N1.C[C:1](C)=[C:2]=C=O
broken C1-P4, C2-C3
ΔE = +62.0 ± 0.7 kcal/mol, barrier 58.6 ± 0.7 kcal/mol

CC1(C)C(=C=O)[CH:1]2[N:2]=[CH:3][P:4]12>>CC1(C)C(=C=O)[CH:1]=[P:4]1.[N:2]#[CH:3]
broken C1-N2, C3-P4
ΔE = +2.7 ± 0.7 kcal/mol, barrier 59.3 ± 2.1 kcal/mol

C[C:1]1([CH3:2])P2C=NC2[C:3]1=C=[O:4]>>C[C:1](P1C=NC1[C:3]#C[OH:4])=[CH2:2]
broken C1-C3, C2-H5; formed O4-H5
ΔE = +32.8 ± 0.7 kcal/mol, barrier 63.8 ± 0.7 kcal/mol